Retro-[2+2] cycloaddition: 12 computed examples (gas phase, electronic energies; products apart; closed-shell steps only)

barrier, reaction energy in kJ/mol
CC1OC2(C)[BH2-][NH+]12 | CC1=[NH+][BH2-]1.CC=O | 148 ± 2 | 51 ± 2
N[C@@H]1C[C@H](C=S)O1 | C=CC=S.NC=O | 218 ± 2 | -39 ± 2
O=C(Cl)CC1(O)NCN1 | C=N.N=C(O)CC(=O)Cl | 221 ± 3 | 19 ± 3
C=C1OC[C@@H]2CO[C@]12Br | C=C1OCC=C1Br.C=O | 240 ± 9 | 38 ± 3
C[C@@](S)(N=S)[C@]1(O)CCO1 | C=C(O)C(C)(S)N=S.C=O | 242 ± 9 | 92 ± 9
CC1([SiH3])CCN1 | C=C(C)[SiH3].C=N | 244 ± 9 | 49 ± 2
CC1([SiH3])CCN1 | C=C.CC(=N)[SiH3] | 252 ± 9 | 46 ± 2
C[C@@H]1NP[C@H]1C#N | C/C=C\C#N.N=P | 256 ± 9 | 112 ± 2
CC[C@@]1(Br)O[C@@H]2[C@@H](O)[C@@H]21 | CCC(=O)Br.OC1C=C1 | 281 ± 3 | 57 ± 3
C[SiH2]C1=C(C)CC1 | C=C.CC#C[SiH2]C | 295 ± 9 | 100 ± 2
C=C1[C@@](C)(P)C[C@@]1(C)[C@@H](O)[SiH3] | C=C(C)C(O)[SiH3].C=C=C(C)P | 330 ± 9 | 127 ± 3
CSB(C)C1OC=C1C | C#CC.CSB(C)C=O | 333 ± 3 | 87 ± 3